Calculated start, saddle point and product (gas phase, electronic energies; machine-learned potential, ±0.4 kcal/mol)

CC(=C=CCl)C(F)F → C#CC(C)(Cl)C(F)F ([1,3] shift of a group)

Reactant (Å):
C -0.01 1.64 0.31
C -0.16 0.18 -0.02
C 0.81 -0.69 0.02
C 1.78 -1.56 0.05
Cl 2.18 -2.47 1.47
C -1.53 -0.29 -0.43
F -1.93 0.39 -1.54
F -2.42 -0.00 0.54
H 1.02 1.87 0.56
H -0.31 2.24 -0.55
H -0.65 1.90 1.15
H 2.41 -1.77 -0.80
H -1.57 -1.35 -0.64

Transition state (Å), 59.5 kcal/mol above it:
C 0.10 1.47 0.54
C -0.02 0.16 -0.16
C 0.95 -0.29 -1.04
C 1.74 -1.21 -0.71
Cl 0.85 -1.47 1.45
C -1.39 -0.47 -0.29
F -2.01 0.16 -1.33
F -2.13 -0.23 0.81
H 1.14 1.69 0.75
H -0.30 2.23 -0.14
H -0.49 1.47 1.45
H 2.54 -1.92 -0.76
H -1.34 -1.53 -0.48

Product (Å), at 2.3 kcal/mol:
C 0.12 1.36 0.60
C 0.02 -0.14 0.39
C 1.04 -0.65 -0.51
C 1.88 -1.06 -1.27
Cl 0.19 -0.97 1.98
C -1.36 -0.54 -0.14
F -1.53 0.01 -1.37
F -2.33 -0.05 0.65
H 1.11 1.61 0.97
H -0.03 1.87 -0.35
H -0.63 1.69 1.31
H 2.61 -1.43 -1.95
H -1.47 -1.62 -0.22

Bond lengths, start to saddle to product (Å; atoms in order): C4–Cl5 1.73, 2.36, 3.67; C2–Cl5 3.84, 2.45, 1.80


O=C(CO)CC1CO1 → O=C[C@H](O)C[C@H]1CO1

Reactant (Å):
C 1.03 -0.05 1.70
O 2.25 0.41 2.21
C 1.13 -0.37 0.23
O 2.17 -0.19 -0.36
C -0.12 -0.84 -0.46
C -0.74 0.32 -1.21
C -2.18 0.46 -1.34
O -1.45 1.26 -0.41
H 0.23 0.69 1.83
H 0.71 -0.96 2.23
H 2.85 0.43 1.46
H 0.15 -1.63 -1.16
H -0.85 -1.23 0.25
H -0.10 0.77 -1.97
H -2.83 -0.29 -0.89
H -2.60 1.00 -2.17

Transition state (Å), 47.1 kcal/mol above it:
C 1.04 0.13 1.79
O 2.19 0.56 2.16
C 1.01 -0.36 0.43
O 2.20 -0.34 -0.08
C -0.16 -0.80 -0.37
C -0.69 0.37 -1.16
C -2.12 0.54 -1.37
O -1.43 1.32 -0.39
H 0.10 0.42 2.26
H 0.92 -1.13 1.78
H 2.69 0.13 0.71
H 0.13 -1.61 -1.04
H -0.94 -1.15 0.30
H -0.00 0.82 -1.87
H -2.80 -0.20 -0.96
H -2.48 1.09 -2.23

Product (Å), at 2.8 kcal/mol:
C 0.83 0.28 1.67
O 1.65 1.15 1.82
C 1.00 -0.80 0.63
O 2.14 -0.55 -0.14
C -0.23 -0.92 -0.27
C -0.54 0.37 -0.96
C -1.92 0.78 -1.21
O -1.18 1.35 -0.13
H -0.07 0.22 2.31
H 1.12 -1.74 1.18
H 2.58 0.21 0.28
H -0.02 -1.70 -1.01
H -1.09 -1.23 0.32
H 0.24 0.78 -1.59
H -2.73 0.12 -0.92
H -2.13 1.47 -2.02

Bond lengths, start to saddle to product (Å; atoms in order): C1–H10 1.10, 1.27, 2.10; O2–H11 0.97, 1.59, 2.03; C3–H10 2.12, 1.56, 1.10; O4–H11 2.05, 1.05, 0.97